[3+2] cycloaddition: 6 computed examples (electronic energies, gas phase; relative to separate molecules)

(reaction energy, barrier; kcal/mol)
- C=C=CCC.O=[O+][O-] → C=C1OOOC1CC: -70.7 ± 0.5, 4.5 ± 0.3
- C=C=CB(O)O.O=[O+][O-] → C=C1OOOC1B(O)O: -64.0 ± 0.6, 5.9 ± 0.7
- C=C=CCC#N.O=[O+][O-] → N#CC/C=C1/COOO1: -67.7 ± 1.3, 7.3 ± 1.1
- C=C=CO.C=[N+](C)[O-] → CN1C/C(=C/O)CO1: -43.6 ± 0.6, 9.0 ± 0.6
- C#[N+][O-].C=C=CC(=O)O → C=C1ON=CC1C(=O)O: -55.9 ± 0.7, 13.6 ± 0.6
- C=C=CCC(C)=O.C=[N+](C)[O-] → C=C1CN(C)OC1CC(C)=O: -44.2 ± 0.8, 13.9 ± 0.8